Retro-[2+2] cycloaddition, calculated barrier and reaction energy (electronic energies, gas phase; products apart; closed-shell steps only; machine-learned potential)

barrier, reaction energy in kJ/mol
CC#CCCC1CN(C)C1 | C=CCCC#CC.C=NC | 258 ± 9 | 60 ± 3
OC1CC(=S)N1 | C=CO.N=C=S | 173 ± 2 | 51 ± 2
OCC[C@]1([C@@H](O)Cl)CCO1 | C=C(CCO)C(O)Cl.C=O | 280 ± 9 | 58 ± 3
NP1N[C@H](Cl)[C@@H]1C=O | N/P=C\C=O.N=CCl | 208 ± 2 | 152 ± 2
BrC1(Br)OCS1 | C=S.O=C(Br)Br | 168 ± 2 | -7 ± 2
OC1C=NCC2(COC2)O1 | C=C1CN=CC(O)O1.C=O | 307 ± 3 | 42 ± 3
C/C=C(\C)[C@]12C[C@H]1CO2 | C/C=C(\C)C1=CC1.C=O | 241 ± 9 | 115 ± 2
C=C(Cl)C1(CC)COC1 | C=C(Cl)C(=C)CC.C=O | 277 ± 3 | 32 ± 3
CCOC1NCN1C | C=N.CCO/C=N/C | 202 ± 3 | 5 ± 2
NP1N[C@H](Cl)[C@@H]1C=O | N=PN.O=C/C=C\Cl | 213 ± 2 | 78 ± 2